Calculated start, saddle point and product (gas phase, no zero-point energy; ±0.6 kcal/mol)

[N-]=[N+]=CCCCC1CC1 → N=N/C=C/CCC1CC1 ([1,4] hydrogen shift)

21
reactant, positions in Å
C -0.25 -1.71 0.23
C 0.87 -0.68 0.39
C 0.97 0.27 -0.80
C -0.27 -2.70 1.36
N -1.36 -2.87 2.05
N -2.32 -3.01 2.64
C -0.22 1.19 -0.94
C -0.03 2.56 -1.50
C -0.31 2.38 -0.03
H -0.12 -2.23 -0.72
H -1.21 -1.21 0.18
H 0.70 -0.11 1.30
H 1.82 -1.21 0.51
H 1.11 -0.30 -1.72
H 1.87 0.89 -0.68
H 0.57 -3.30 1.66
H -1.16 0.71 -1.18
H 0.97 2.85 -1.79
H -0.82 2.98 -2.12
H -1.28 2.68 0.34
H 0.51 2.54 0.65

21
transition state, 52.8 kcal/mol above the reactant
C 0.05 -1.69 0.51
C 1.16 -0.69 0.30
C 0.93 0.19 -0.93
C -0.09 -2.37 1.76
N -1.33 -2.89 1.82
N -2.19 -2.44 1.10
C -0.33 1.02 -0.84
C -0.36 2.37 -1.50
C -0.31 2.26 0.01
H -0.16 -2.29 -0.38
H -1.32 -1.38 0.60
H 1.25 -0.06 1.19
H 2.10 -1.23 0.18
H 0.89 -0.44 -1.82
H 1.78 0.85 -1.05
H 0.56 -2.36 2.62
H -1.26 0.47 -0.85
H 0.54 2.70 -2.00
H -1.28 2.70 -1.95
H -1.21 2.51 0.56
H 0.61 2.52 0.50

21
product, 8.7 kcal/mol relative to the reactant
C 0.09 -1.79 0.34
C 1.24 -0.85 0.19
C 1.01 0.18 -0.92
C -0.63 -1.91 1.46
N -1.69 -2.86 1.60
N -2.52 -2.96 0.68
C -0.12 1.13 -0.61
C -0.08 2.52 -1.15
C 0.15 2.28 0.32
H -0.16 -2.42 -0.51
H -2.33 -2.26 -0.06
H 1.43 -0.34 1.13
H 2.14 -1.43 -0.05
H 0.81 -0.34 -1.87
H 1.92 0.76 -1.07
H -0.39 -1.38 2.37
H -1.10 0.67 -0.52
H 0.77 2.80 -1.75
H -1.01 2.98 -1.44
H -0.62 2.58 1.01
H 1.16 2.39 0.69

Bond lengths, start to saddle to product (Å; atoms in order): C1–H11 1.09, 1.41, 2.49; N6–H11 3.24, 1.46, 1.04